Calculated barriers (gas phase, no zero-point energy; relative to separate molecules; closed-shell steps only)

# C=NC.CC(=O)O
- CNCOC(C)=O: barrier 36 ± 2 kJ/mol
- C=C(O)OCNC: barrier 143 ± 2 kJ/mol
- C=NCC(C)(O)O: barrier 193 ± 2 kJ/mol
- CC(=O)N(C)CO: barrier 204 ± 2 kJ/mol


# C/N=C/C(F)F.C1=CCC=C1
- CN1[C@H]2C=C[C@H](C2)[C@@H]1C(F)F: barrier 85 ± 3 kJ/mol
- CN1[C@H]2C=C[C@H](C2)[C@H]1C(F)F: barrier 93 ± 3 kJ/mol
- C=N[C@H](C(F)F)[C@H]1C=CCC1: barrier 134 ± 3 kJ/mol
- C/N=C(/C(F)F)C1C=CCC1: barrier 179 ± 3 kJ/mol
- C/N=C/C(F)(F)C1C=CCC1: barrier 221 ± 9 kJ/mol


# FCC/N=C/C1CC1
- FCCN1C=CCC1: barrier 232 ± 9 kJ/mol
- C=C/N=C/C1CC1.F: barrier 269 ± 2 kJ/mol
- CCC=C=NCCF: barrier 270 ± 9 kJ/mol
- FCCNC=C1CC1: barrier 310 ± 2 kJ/mol
- CC/C=C/N=C/CF: barrier 366 ± 2 kJ/mol


# C=NCC=O.C=[O+][O-]
- C=NCC1OCOO1: barrier -35 ± 2 kJ/mol
- O=CCN1COOC1: barrier -25 ± 2 kJ/mol
- O=CC[N+](=O)CC[O-]: barrier 23 ± 2 kJ/mol
- C=O.O=CCN1CO1: barrier 58 ± 2 kJ/mol


# CCC[Br+]C(C)(C)C
- CCC[Br+]CC(C)C: barrier 103 ± 2 kJ/mol
- CC(C)[Br+]C(C)(C)C: barrier 107 ± 2 kJ/mol
- CCCC(C)(C)[Br+]C: barrier 448 ± 12 kJ/mol


# C/N=C/c1ccco1.F
- CN/C=C1/OC=CC1F: barrier 113 ± 3 kJ/mol


# ClCC/N=C/C1CC1
- C=C/N=C/C1CC1.Cl: barrier 257 ± 2 kJ/mol
- C/C=C/C=N/CCCl: barrier 260 ± 9 kJ/mol
- C/C=C\C=N\CCCl: barrier 265 ± 9 kJ/mol
- CCC=C=NCCCl: barrier 271 ± 9 kJ/mol
- C=CCl.N=CC1CC1: barrier 277 ± 2 kJ/mol
- ClCCNC=C1CC1: barrier 309 ± 2 kJ/mol
- CC/C=C/N=C/CCl: barrier 365 ± 2 kJ/mol
- CC/C=C/N=C\CCl: barrier 378 ± 2 kJ/mol


# CCCCC(=O)N=[N+]=[N-]
- CCCCc1nnno1: barrier 75 ± 3 kJ/mol
- CCCCN=C=O.N#N: barrier 114 ± 3 kJ/mol
- CCCC=C=O.[N-]=[N+]=N: barrier 246 ± 3 kJ/mol
- CCCC/N=N\N=C=O: barrier 314 ± 3 kJ/mol


# C1=CCC=C1.C=NCOC(F)(F)F
- FC(F)(F)O/C=N\CC1CC=CC1: barrier 118 ± 4 kJ/mol
- FC(F)(F)O/C=N\CC1C=CCC1: barrier 130 ± 4 kJ/mol
- FC(F)(F)OC/N=C/C1C=CCC1: barrier 168 ± 4 kJ/mol


# C=NCc1ccco1.Oc1ccccc1
- C=NC[C@H]1OC=C[C@@H]1[C@H]1C=CC=CC1=O: barrier 162 ± 4 kJ/mol


# C/N=C/CC#N
- CN/C=C/C#N: barrier 243 ± 2 kJ/mol
- CN/C=C\C#N: barrier 247 ± 2 kJ/mol
- C=CN(C)C#N: barrier 289 ± 2 kJ/mol
- C/N=C/C1C=N1: barrier 333 ± 9 kJ/mol
- Cn1cccn1: barrier 334 ± 2 kJ/mol
- C#N.C=CN=C: barrier 376 ± 2 kJ/mol
- C=N/C=C/C#N.[H][H]: barrier 376 ± 2 kJ/mol


# CNC1=N[SiH2]CC1
- C/N=C1\CC[SiH2]N1: barrier 192 ± 2 kJ/mol
- CNC1=[NH+][SiH-]CC1: barrier 311 ± 2 kJ/mol
- C[NH2+]C1=CC[SiH2][N-]1: barrier 333 ± 2 kJ/mol
- CNC1=CC[SiH2]N1: barrier 355 ± 2 kJ/mol
- CC[SiH2]N=C=NC: barrier 368 ± 2 kJ/mol
- CCC[SiH2]N=C=N: barrier 472 ± 9 kJ/mol